Computed reactions and their energies (gas phase, electronic energies; reactants and products apart; closed-shell steps only; from a machine-learned potential)

reaction, reaction energy (eV)
C=CCC(=O)OC#CN -> C=CC=C=O.NC=C=O | 0.10 ± 0.03
C=CCC(=O)OC#CN -> C=CCC(=O)OC=C=N | -0.80 ± 0.03
C=C(N)C(=O)F.O=C1[C@H](Br)[C@@H]1F -> C[C@](N)(OC1=C(F)[C@H]1Br)C(=O)F | -0.04 ± 0.04
CC#CC1=CSN1.CO/C=C(/C)O -> CC#C[C@H]1NS[C@@H]1[C@H](OC)C(C)=O | -1.11 ± 0.04
CC#CC1=CSN1.CO/C=C(/C)O -> C=C=C(C1=CSN1)C(C)(O)COC | -0.70 ± 0.04
CC[C@H]1C[C@@H](C)C1=S -> CCC1=C(S)C(C)C1 | 0.21 ± 0.02
C[C@H]1CNC[C@@H](C)N1C -> CC1[CH-]NCC(C)[NH+]1C | 3.00 ± 0.03
C[C@H]1CNC[C@@H](C)N1C -> CC(C)N(C)C(C)C=N | 0.50 ± 0.03
C[C@H]1CNC[C@@H](C)N1C -> C=NCC(C)N(C)CC | 0.88 ± 0.03
C1CC2=C(C2)N1 -> C=C1[C]NCC1 | -1.33 ± 0.02
C1CC2=C(C2)N1 -> C=[NH+][C-]1CC1=C | 0.62 ± 0.02
C1CC2=C(C2)N1 -> C=C1C=NCC1 | -2.77 ± 0.02
O=C=C1NCN=C1Br -> O=C(Br)C1=C=NCN1 | 1.67 ± 0.09
O=C=C1NCN=C1Br -> O=Cc1[nH]cnc1Br | -1.58 ± 0.02
O=C=C1NCN=C1Br -> O=C=C1[N-]C[NH+]=C1Br | 1.59 ± 0.09
O=C=C1NCN=C1Br -> O=C=C=NC/N=C/Br | 1.67 ± 0.02
CC1C(F)=C1Cl.OC1(CBr)CO1 -> C[C@H]1[C@@H](Cl)[C@]1(F)O[C@@]1(CBr)CO1 | -2.07 ± 0.04
C1OC[C@H]2CC[C@@H]2O1 -> CCC1=CCOCO1 | -0.88 ± 0.01
C/C=C/CS.CNC(=O)F -> C=C[C@H](CS)[C@@](O)(F)NC | 0.26 ± 0.03
C/C=C/CS.CNC(=O)F -> CCC(CS)O/C(F)=N\C | 0.35 ± 0.03
C/C=C/CS.CNC(=O)F -> CN[C@H](CS)[C@@H](C)C(=O)F | -0.36 ± 0.03
C/C=C/CS.CNC(=O)F -> C/N=C(/F)OC(C)CCS | 0.33 ± 0.03
C/C=C/CS.CNC(=O)F -> CCC(CS)N(C)C(=O)F | -0.73 ± 0.03
C=C(C)C(C)(N)SCC -> C=C(C)C(=C)N.CCS | 0.75 ± 0.03
C=C(C)C(C)(N)SCC -> C=C(C)C(=C)SCC.N | 0.61 ± 0.03
C=C(C)C(C)(N)SCC -> C=CC.CCSC(C)=N | 0.60 ± 0.03
CC(C)=C(C)CC(C)C -> C=C(C)C(C)C.C=CC | 1.08 ± 0.02